Isomers, calculated energies in kJ/mol (gas phase, electronic energies; best shapes found; from a machine-learned potential, ±2 kJ/mol)

| isomer | energy |
|---|---|
| O[C@H]1CN[C@H](O)C1=S | 0 |
| C=NC(O)/C(S)=C/O | 44 |
| CN1[C@H](O)[C@]1(S)C=O | 85 |
| O[C@H]1CN2[C@H](O)[C@@]12S | 128 |

| isomer | energy |
|---|---|
| CC[C@H](S)[C@H](C)ON | 0 |
| C[C@H](CS)[C@H](C)ON | 4 |
| C[C@H](CS)[C@H](C)[NH2+][O-] | 52 |

| isomer | energy |
|---|---|
| CC(=N)CC#N | 0 |
| N#CCCC=N | 11 |
| N#C/C=C/CN | 36 |
| N#C/C=C\CN | 37 |
| C/N=C/CC#N | 40 |
| C=NCCC#N | 46 |
| N#CCC1CN1 | 84 |
| [C-]#[N+]C1CCN1 | 165 |
| N=C1CC2CN12 | 170 |
| C=[NH+][CH-]CC#N | 170 |
| N=C1C[C@H]2N[C@@H]12 | 181 |
| N=C=CC1CN1 | 195 |
| [C]1C[C@H]2N[C@H]2N1 | 249 |
| [C]1CC2CN2N1 | 309 |

| isomer | energy |
|---|---|
| C[C@H]1COC(=S)[C@@H]1Cl | 0 |
| C=C(C)C(Cl)C(O)=S | 34 |
| CC1COC(S)=C1Cl | 54 |
| C[C@@H](C=O)[C@@H](Cl)C=S | 61 |
| S[C@@]12C[C@@H](CO1)[C@H]2Cl | 104 |
| CC(CO)C(Cl)=C=S | 119 |
| C=CCO/C(S)=C\Cl | 149 |

| isomer | energy |
|---|---|
| CC/C(S)=N/C(O)=C\C(=O)O | 0 |
| CCC(=S)/N=C(/O)C=C(O)O | 28 |
| CC/C(S)=N/C(O)=C=C(O)O | 189 |
| CCC(O)(S)/N=C(/O)C#CO | 234 |

| isomer | energy |
|---|---|
| CC(=S)CC(C)CN | 0 |
| C/C(S)=C\C(C)CN | 14 |
| C[C@H]1CN[C@@H]1[C@H](C)S | 41 |